Easiest reactions found, calculated (gas phase, electronic energies; reactants and products apart; closed-shell steps only; from a machine-learned potential, ±0.7 kcal/mol)

reaction, reaction energy, barrier (kcal/mol)
C/N=C(/Cl)C=N.OC1NC=CO1 >> C=N[C@](Cl)(C=N)[C@H]1CO[C@@H](O)N1  -23.2  35.5
C/N=C(/Cl)C=N.OC1NC=CO1 >> C=N[C@](Cl)(C=N)[C@H]1CN[C@H](O)O1  -24.6  36.0
C=C1C[C@]1(C)C[C@@H](F)Cl >> C=C1CC1(C)/C=C/Cl.F  +14.2  66.9
C=C1C[C@]1(C)C[C@@H](F)Cl >> C=C(F)Cl.CC1=C(C)C1  +38.0  72.5
CON1SCC=CC1(O)Br >> Br.CON1SCC=CC1=O  +3.3  10.2
CON1SCC=CC1(O)Br >> Br.CON1SC=CC=C1O  +17.9  24.8